Calculated reactions and barriers (gas phase, electronic energies; machine-learned potential)

CB(C)/C(C=[S:2])=C\C#[C:1]C → C[B-](C)=C1C=C=[C:1](C)[S+:2]=C1 (ring closure (ring of 6)): formed C1–S2; barrier 49 ± 1 kcal/mol   reaction energy 0 ± 1 kcal/mol

CB(/C(C=S)=C\[C:2]#[C:1]C)[CH3:3] → CB1C(C=S)=C/[C:2](=[CH:1]/C)[CH2:3]1 (rearrangement): broken C3–H4; formed C1–H4, C2–C3; barrier 59 ± 1 kcal/mol   reaction energy -31 ± 1 kcal/mol

C[C:1]#C/C=[C:2](/C=S)[B:3](C)[CH3:4] → C[C:1]1=C=C[C:2](C=S)([CH3:4])[B:3]1C (rearrangement): broken B3–C4; formed C1–B3, C2–C4; barrier 63 ± 1 kcal/mol   reaction energy +38 ± 2 kcal/mol

CB(C)/C(C=[S:4])=[CH:3]\C#[C:2][CH3:1] → C[B-](C)=C(C=[SH+:4])[C:3]#C[CH:2]=[CH2:1] (rearrangement): broken C1–H5, C3–H6; formed C2–H5, S4–H6; barrier 73 ± 1 kcal/mol   reaction energy 0 ± 1 kcal/mol

CB(C)/[C:2](C=S)=C\C#C[CH3:1] → CB(C)[CH:2](C=S)C=C=C=[CH2:1] ([1,5] hydrogen shift): broken C1–H3; formed C2–H3; barrier 74 ± 1 kcal/mol   reaction energy +19 ± 1 kcal/mol